Computed reactions, easiest found (gas phase, no zero-point energy; reactants and products apart; machine-learned potential, ±0.6 kcal/mol)

CN1CCC1=S.ClCC1=CNC1
→ CN1CC[C@H]1S[C@H]1NC=C1CCl: activation energy 39.8 kcal/mol, ΔE -0.6 kcal/mol  (addition)
→ CN1CC[C-]1[SH+]N1C=C(CCl)C1: activation energy 65.8 kcal/mol, ΔE 55.8 kcal/mol  (addition)

* * *

CC(=O)O/C=C(\C)S
→ CC(=O)OCC(C)=S: activation energy 54.3 kcal/mol, ΔE -2.5 kcal/mol  ([1,3] hydrogen shift)
→ CC(=O)C(C)(S)C=O: activation energy 60.6 kcal/mol, ΔE 3.7 kcal/mol  ([1,3] shift of a group)
→ C=C(S)C=O.CC=O: activation energy 64.9 kcal/mol, ΔE 27.0 kcal/mol  (loss of acetaldehyde)
→ C=C(O)O/C=C(\C)S: activation energy 75.7 kcal/mol, ΔE 26.8 kcal/mol  ([1,3] hydrogen shift)
→ C.CC(=O)OC=C=S: activation energy 81.3 kcal/mol, ΔE 30.4 kcal/mol  (loss of methane)

* * *

C=C(SC)/C(C)=C(/C)N
→ CS/C(C)=C(\C)C(C)=N: activation energy 25.5 kcal/mol, ΔE -1.9 kcal/mol  ([1,5] hydrogen shift)
→ C=C=C(C)C(C)=N.CS: activation energy 49.7 kcal/mol, ΔE 30.6 kcal/mol  (loss of methanethiol)
→ C=C([NH3+])[C-](C)C(=C)SC: activation energy 73.8 kcal/mol, ΔE 52.4 kcal/mol  ([1,3] hydrogen shift)
→ CSC1=C(C)C(C)NC1: activation energy 76.8 kcal/mol, ΔE -6.3 kcal/mol